CC(C)CN=C=O with 11 partners: lowest calculated barriers found (gas phase, electronic energies; relative to separate molecules; closed-shell steps only; ±0.7 kcal/mol)

| partner | products | barrier (kcal/mol) | reaction energy (kcal/mol) |
|---|---|---|---|
| silane | CC(C)CN([SiH3])C=O | 32.2 | -32.6 |
| dimethylamine | CC(C)C/N=C(/O)N(C)C | 31.8 | -5.6 |
| methanethiol | CSC(=O)NCC(C)C | 31.8 | -21.5 |
| formonitrile oxide | CC(C)C/N=c1/ocno1 | 28.1 | -24.6 |
| hydrogen sulfide | CC(C)CNC(=O)S | 33.6 | -17.0 |
| hydrazoic acid | CC(C)CNC(=O)N=[N+]=[N-] | 26.8 | -21.8 |
| hydrogen bromide | CC(C)CNC(=O)Br | 15.1 | -16.6 |
| boron trifluoride | CC(C)C/N=C(\F)OB(F)F | 28.0 | 13.4 |
| hydrogen fluoride | CC(C)CNC(=O)F | 28.8 | -17.5 |
| trimethylphosphine | CC(=O)N(CC(C)C)P(C)C | 73.1 | -19.4 |
| cyclopentadiene | CC(C)/C=N\C(=O)C1C=CCC1 | 37.0 | -9.6 |